Computed reactions, easiest found (electronic energies, gas phase; reactants and products apart; closed-shell steps only; from a machine-learned potential)

CCCC(=S)S.N#CN1CO1

| product | barrier (kJ/mol) | reaction energy (kJ/mol) | kind |
|---|---|---|---|
| CCCC(=S)SC(=N)N1CO1 | 46 ± 3 | -78 ± 3 | addition |
| CCCC(=S)SN[C]N1CO1 | 139 ± 3 | 82 ± 3 | addition |


CC(=O)OC1=CCN1

| product | barrier (kJ/mol) | reaction energy (kJ/mol) | kind |
|---|---|---|---|
| C=CC(=N)OC(C)=O | 122 ± 2 | -93 ± 2 | ring opening |
| C=C=O.O=C1CCN1 | 207 ± 2 | 12 ± 2 | loss of ketene |
| CC(=O)O[C@H]1[C@@H]2CN21 | 310 ± 3 | 60 ± 2 |  |
| C=C(O)OC1=CCN1 | 318 ± 2 | 112 ± 2 | [1,3] hydrogen shift |


N#CN=C=CN.OC(O)C(P)=S

| product | barrier (kJ/mol) | reaction energy (kJ/mol) | kind |
|---|---|---|---|
| N#C/N=C(/C=[NH2+])[PH2]=C([S-])C(O)O | 24 ± 4 | -44 ± 9 | addition |


COCc1cnco1

| product | barrier (kJ/mol) | reaction energy (kJ/mol) | kind |
|---|---|---|---|
| C=C1CN=CO1.C=O | 239 ± 3 | 91 ± 2 | loss of formaldehyde |
| CO/C=C\C=N/C=O | 329 ± 2 | 56 ± 2 |  |
| C1=NCOC12COC2 | 345 ± 2 | 86 ± 2 |  |
| COCC=C=NC=O | 345 ± 2 | 115 ± 2 |  |
| CO/C=C1\C=NCO1 | 358 ± 2 | 71 ± 2 | [1,5] hydrogen shift |
| CO/C=C1/C=NCO1 | 366 ± 2 | 63 ± 2 | [1,5] hydrogen shift |
| C=C1C=NC(OC)O1 | 368 ± 2 | 27 ± 2 | [1,5] shift of a group |
| COCc1[c-][nH+]co1 | 388 ± 2 | 206 ± 2 | [1,2] hydrogen shift |